Addition, calculated barrier and reaction energy (electronic energies, gas phase; relative to separate molecules; closed-shell steps only; ±0.8 kcal/mol)

(barrier, reaction energy; kcal/mol)
- NCOC#CO.OCOCNO → NCO/C=C(\O)ONCOCO: 2.8, -48.2
- CC1(Br)C=CO1.CC1=C(S)PC1 → C[C@]1(Br)OC[C@@H]1[C@@]1(C)CPC1=S: 27.3, -34.0
- CSCO[SiH3].O=C(O)Br → CSCO[SiH2]OC(O)Br: 28.4, -39.1
- CS[C@H]1C[C@@H]1S.NC(=S)CO → CS[C@H]1C[C@@H]1S[C@](N)(S)CO: 29.3, -2.8
- FC1=NNN1.O=C1NCCS1 → OC1(N2NN=C2F)NCCS1: 31.0, 5.1
- ClCC1=CON1.O=CBr → OC(Br)N1OC=C1CCl: 32.1, -12.5
- C=C=NCCCl.ClC1COC=N1 → C=C(/N=C/CCl)[C@H]1N[C@H](Cl)CO1: 38.6, -18.9
- CSC(=O)NN.NC1=C(O)C1 → CS[C@H](NN)O[C@]1(O)C=C1N: 43.5, 2.7
- CC(C)=NSN.CC(O)ONN → CC(O)ONNC(C)(C)NSN: 48.3, -13.8
- Cl/C=C\Cl.OCC1(O)C=C1 → OCC1(OC(Cl)CCl)C=C1: 57.8, -19.9
- OC#CCPO.OCOCS → O[C]C(CPO)OCOCS: 62.4, 5.0
- C#CSC(C)O.F/C=C1\NS1 → CC(O)S[C]C/C(F)=C1/NS1: 68.3, 5.1
- C=CNC(=C)C.CC1NSSS1 → C=CN[C@H](C)CN1SSS[C@@H]1C: 70.5, -13.3
- CCSNS.NC1C/C1=C\Cl → N[C@H]1C[C@]1(CCl)CCSNS: 88.3, -38.2
- C=CP(O)CC.OCCOCS → CCP(O)[C@H](C)[C@H](O)COCS: 94.1, -24.7